Calculated reactions, lowest barriers found (gas phase, electronic energies; reactants and products apart; closed-shell steps only)

reaction, barrier, reaction energy (kJ/mol)
SCCC1CCP1>>PCC/C=C/CS  232 ± 9  20 ± 2
SCCC1CCP1>>C1CCPSCC1  262 ± 2  -101 ± 2
SCCC1CCP1>>C=CCCS.C=P  296 ± 9  129 ± 2
SCCC1CCP1>>C=CC1CCP1.S  314 ± 2  85 ± 2
SCCC1CCP1>>C=S.CC1CCP1  352 ± 2  113 ± 2
CC(O)C(=N)F.ClC1CONS1>>C[C@@H](O)[C@@](N)(F)N1OC[C@H](Cl)S1  184 ± 4  -67 ± 4
C1=CNCCC1.C=CCCl>>C[C@@H](CCl)[C@H]1C=CCCN1  158 ± 3  -99 ± 3
C1=CNCCC1.C=CCCl>>C[C@@H](CCl)[C@H]1C=NCCC1  160 ± 3  -114 ± 3
C1=CNCCC1.C=CCCl>>Cl/C=C\CC1CCCNC1  163 ± 3  -85 ± 3
C1=CNCCC1.C=CCCl>>ClCCCC1C=NCCC1  164 ± 3  -112 ± 3
C1=CNCCC1.C=CCCl>>Cl/C=C/CC1CCCCN1  166 ± 3  -91 ± 3
C1=CNCCC1.C=CCCl>>CC(CCl)N1C=CCCC1  222 ± 3  -93 ± 3
C1=CNCCC1.C=CCCl>>N=C[C@@H]1CCCC[C@@H]1CCl  349 ± 9  -135 ± 3
CN(S)CO>>C=[N+](C)[S-].O  150 ± 2  62 ± 2
CN(S)CO>>C=O.CNS  197 ± 2  85 ± 1
CN(S)CO>>C/N=C/O.S  274 ± 8  -16 ± 2
C=COC(C=C)C(=O)Cl>>O=CCC/C=C/C(=O)Cl  125 ± 3  -93 ± 3
C=COC(C=C)C(=O)Cl>>C=COC(=C=O)C=C.Cl  205 ± 3  130 ± 3
C=COC(C=C)C(=O)Cl>>C/C=C/C(=O)Cl.C=C=O  210 ± 3  -10 ± 3
C=COC(C=C)C(=O)Cl>>C=C/C=C(/O)Cl.C=C=O  278 ± 3  68 ± 3
C=C(C)[C@@](C)(Cl)[C@@]1(S)PS1>>C=C(C)C(C)(Cl)C(=S)PS  151 ± 9  9 ± 3
CPCOC(=O)S[SiH3]>>CPCOC(=S)O[SiH3]  63 ± 2  5 ± 2
CPCOC(=O)S[SiH3]>>C=PC.O=C(O)S[SiH3]  187 ± 2  60 ± 2
CPCOC(=O)S[SiH3]>>CPCOC1O[SiH2]S1  301 ± 3  -12 ± 2
CPCOC(=O)S[SiH3]>>OC1(S[SiH3])CPCO1  352 ± 2  34 ± 3
C=C(N)C(=N)N.[SiH3]/C=C\C=S>>N=C(N)C(=N)CC(C=S)C[SiH3]  150 ± 3  -104 ± 3